Isomers, calculated energies in kcal/mol (electronic energies, gas phase; best shapes found; ±0.6 kcal/mol)

isomer,energy
C=C/C(=C/OC)CC=N,0.0
C=CC(=C/OC)/C=C/N,0.9
C=CC1=C[C@H](N)[C@@H]1OC,12.0